Loss of acetic acid, calculated (gas phase, electronic energies; products apart; closed-shell steps only; from a machine-learned potential, ±0.7 kcal/mol)

(barrier, reaction energy; kcal/mol)
CSCC(N=O)OC(C)=O | CC(=O)O.CS/C=C/N=O | 53.3 | 9.3
CC(=O)OC(C)(Cl)N=O | C=C(Cl)N=O.CC(=O)O | 55.3 | 14.0
CC(=O)OC(CS(C)(=O)=O)N=O | CC(=O)O.CS(=O)(=O)/C=C/N=O | 49.5 | 20.6
CC(=O)OC(CC(F)(F)F)N=O | CC(=O)O.O=N/C=C/C(F)(F)F | 53.5 | 18.5
CC(=O)OCCN=O | C=CN=O.CC(=O)O | 40.8 | 12.1
CCC1(C)OC(C)=[O+][BH-]1OC | C=C(BOC)CC.CC(=O)O | 57.7 | 20.3
CC(=O)OC(C)N=O | C=CN=O.CC(=O)O | 56.0 | 17.0